Calculated reactions, lowest barriers found (electronic energies, gas phase; products apart; closed-shell steps only; from a machine-learned potential)

Reactions of CC/C=C(\F)C=N

| product | barrier (eV) | reaction energy (eV) | kind |
|---|---|---|---|
| CCC1NC=C1F | 2.29 ± 0.02 | +1.02 ± 0.02 | ring closure (ring of 4) |
| N/C=C(/F)C1CC1 | 2.92 ± 0.02 | +0.59 ± 0.02 |  |
| C/C=C/C(F)=C\N | 3.10 ± 0.02 | +0.13 ± 0.02 | [1,5] hydrogen shift |
| C/C=C/C(F)=C/N | 3.57 ± 0.02 | -0.03 ± 0.02 | [1,5] hydrogen shift |
| CCC=C=C=N.F | 3.83 ± 0.02 | +1.50 ± 0.02 | loss of hydrogen fluoride |
| N/C=C(\F)C1CC1 | 3.98 ± 0.02 | +0.48 ± 0.02 |  |
| C#N.CC/C=C\F | 4.65 ± 0.02 | +0.61 ± 0.02 | loss of hydrogen cyanide |

* * *

Reactions of C/C=C(/ON(C)S)C(C)=O

| product | barrier (eV) | reaction energy (eV) | kind |
|---|---|---|---|
| CC(=O)C(=O)C(C)N(C)S | 0.95 ± 0.09 | -1.86 ± 0.03 | [1,3] shift of a group |
| C/C=C(/O)C(C)=O.CN=S | 1.82 ± 0.03 | -0.40 ± 0.09 |  |
| C/C=C1/ON(C)SC1(C)O | 1.96 ± 0.03 | -0.16 ± 0.03 |  |
| CC(=O)[C@H]1ON(C)S[C@@H]1C | 2.23 ± 0.09 | -0.65 ± 0.03 |  |

* * *

Reactions of C/C=C(\CCl)C(C)(C)O

| product | barrier (eV) | reaction energy (eV) | kind |
|---|---|---|---|
| C=CC(=C)C(C)(C)O.Cl | 2.00 ± 0.03 | +0.79 ± 0.03 | loss of hydrogen chloride |
| C/C=C\CCl.CC(C)=O | 3.60 ± 0.03 | +0.49 ± 0.03 | loss of acetone |
| C.C/C=C(\CCl)C(C)=O | 3.87 ± 0.03 | +0.22 ± 0.03 | loss of methane |

* * *

Reactions of CNC/C(C)=C(/C)[SiH2]N

| product | barrier (eV) | reaction energy (eV) | kind |
|---|---|---|---|
| CC1=C(C)[SiH](N)N(C)C1.[H][H] | 1.71 ± 0.03 | -0.38 ± 0.03 | loss of hydrogen |
| C=C(C)C(C)[SiH2]N.C=N | 2.37 ± 0.03 | +0.77 ± 0.03 |  |
| C/C=C(\C)CNC.N=[SiH2] | 3.28 ± 0.03 | +2.34 ± 0.03 |  |
| C=C(C)C(=C)[SiH2]N.CN | 3.39 ± 0.03 | +0.84 ± 0.03 | loss of methylamine |
| CC(C)=C(C)CN[SiH2]N | 3.45 ± 0.03 | -0.90 ± 0.03 |  |

* * *

Reactions of C[C@@H]1[C@H]2[C@@H](C)[C@@H]12

| product | barrier (eV) | reaction energy (eV) | kind |
|---|---|---|---|
| C/C=C\C=C\C | 2.69 ± 0.09 | -1.21 ± 0.01 |  |
| C=C[C@H]1C[C@H]1C | 3.72 ± 0.01 | -0.71 ± 0.01 |  |

* * *

Reactions of O=C=C=C1N=CCN1

| product | barrier (eV) | reaction energy (eV) | kind |
|---|---|---|---|
| [O-]C#CC1=NCC=[NH+]1 | 1.88 ± 0.02 | +1.09 ± 0.03 | [1,2] hydrogen shift |
| O=C=CC1=NCC=N1 | 1.98 ± 0.02 | -0.66 ± 0.02 | [1,3] hydrogen shift |
| [O-]C#CC1=NC=C[NH2+]1 | 2.87 ± 0.03 | +1.27 ± 0.02 | [1,2] hydrogen shift |
| O=C=Cc1ncc[nH]1 | 3.36 ± 0.03 | -1.15 ± 0.02 | [1,5] hydrogen shift |
| N=CCN=C=C=C=O | 4.22 ± 0.02 | +0.69 ± 0.02 |  |
| C=NC(=C=C=O)N=C | 5.02 ± 0.02 | +1.35 ± 0.02 |  |

* * *

Reactions of OC#CN=C=CO

| product | barrier (eV) | reaction energy (eV) | kind |
|---|---|---|---|
| [O-]C=C=[NH+]C#CO | 1.69 ± 0.02 | +0.63 ± 0.02 | [1,4] hydrogen shift |
| O=C/C=N/C#CO | 1.96 ± 0.02 | -1.17 ± 0.02 | [1,3] hydrogen shift |
| O=CC1=NC/1=C\O | 1.97 ± 0.02 | -0.84 ± 0.02 |  |
| C#CO.N#CC=O | 2.22 ± 0.02 | -0.81 ± 0.02 |  |

* * *

Reactions of CC1C=C(F)N1

| product | barrier (eV) | reaction energy (eV) | kind |
|---|---|---|---|
| C/C=C/C(=N)F | 1.10 ± 0.02 | -1.14 ± 0.02 | ring opening |
| C/C=C\C(=N)F | 1.64 ± 0.02 | -1.08 ± 0.02 | ring opening |
| CC1=[NH+][C-](F)C1 | 2.61 ± 0.02 | +1.39 ± 0.02 | [1,2] hydrogen shift |
| C[C@H]1[C@H]2[C@@H](F)N21 | 3.31 ± 0.02 | +0.61 ± 0.02 |  |
| C/C=C/C#N.F | 4.06 ± 0.02 | -0.99 ± 0.02 | loss of hydrogen fluoride |